Loss of acetaldehyde: 10 computed examples (gas phase, no zero-point energy; products apart; closed-shell steps only)

(barrier, reaction energy; kcal/mol)
COC(C)N(SC)C(=O)O>>CC=O.CO/C(O)=N/SC  87.9 ± 0.7  +30.6 ± 0.7
CS[SiH](F)C(C)=O>>C/[S+]=[Si-]/F.CC=O  55.1 ± 0.5  +29.8 ± 0.5
C[BH2-]O/C(COC)=[O+]\C(C)=O>>CBOC(=O)COC.CC=O  7.1 ± 0.8  -23.1 ± 0.8
C=C(O)CN1OC1C>>C=C(O)C=N.CC=O  58.6 ± 0.6  -35.5 ± 0.6
C=COC(C)(C)C(Cl)=C=CN>>C=C(C)C(Cl)=C=CN.CC=O  44.1 ± 0.8  +4.6 ± 0.8
CCOC(N)(N)C1=CC1>>CC=O.NC(N)=C1CC1  35.3 ± 0.7  -10.9 ± 0.6
CCOC[C@](C)(S)[C@H](C)O>>CC=O.CCOCC(C)S  93.2 ± 0.7  +16.9 ± 0.7
CSC(=O)OC(C)O>>CC=O.CSC(=O)O  19.8 ± 0.6  +12.5 ± 0.6
C/C=C(\OCC)C(C)CC>>C/C=C/C(C)CC.CC=O  76.1 ± 2.0  +6.8 ± 0.4
CCOC(Cl)(C#CCO)CN>>CC=O.NCC(Cl)=C=CCO  53.5 ± 0.8  +8.0 ± 0.8